[R]C(C)N (loss of methane): calculated barriers against R (gas phase, electronic energies; products apart; closed-shell steps only; lowest routes found)

R = isopropyl: CC(C)C(C)N → C.CC(C)C=N

barrier, reaction energy (kcal/mol)
- trimethylsilyl  79 ± 2  17 ± 1
- tert-butyl  85 ± 2  14 ± 1
- dimethylamino  85 ± 2  5 ± 1
- methylthio  85 ± 2  13 ± 1
- isopropyl  86 ± 2  15 ± 1
- cyclobutyl  86 ± 2  16 ± 1
- ethyl  86 ± 2  15 ± 1
- H  86 ± 2  19 ± 1
- allyl  87 ± 2  16 ± 1
- propargyl  88 ± 2  18 ± 1
- 2-oxopropyl  90 ± 2  19 ± 1
- cyanomethyl  90 ± 2  19 ± 1
- phenoxy  93 ± 2  15 ± 1
- trifluoromethoxy  97 ± 2  20 ± 1